Calculated reactions and barriers (gas phase, no zero-point energy; reactants and products apart; from a machine-learned potential)

C=[C:1]=C1[NH:2][C:3]1=O.C[C@H]1O[C@@H]([NH2:4])S1 → C=[C:1](C([NH2:2])=[C:3]=O)[NH:4][C@@H]1O[C@H](C)S1 (two become one): broken N2–C3, N4–H5; formed C1–N4, N2–H5; Ea = 22.3 ± 0.9 kcal/mol   energy change -53.0 ± 0.8 kcal/mol

* * *

C#CC(=S)/[CH:1]=C(C)/N=C\[SH:2] → C#CC(=S)[CH2:1]/C(C)=N\C=[S:2] ([1,5] hydrogen shift): broken S2–H3; formed C1–H3; Ea = 24.6 ± 0.7 kcal/mol   energy change -0.5 ± 0.7 kcal/mol

CC(/N=[CH:4]\S)=[CH:3]\C(=S)[C:2]#[CH:1] → CC1=N[C@H:4](S)[CH:1]=[C:2]2C(=S)[C@@H:3]12 (rearrangement): formed C1–C4, C2–C3; Ea = 54.9 ± 0.8 kcal/mol   energy change 5.2 ± 0.7 kcal/mol

S/C=N\C(=C\C([C:2]#[CH:1])=[S:3])[CH3:4] → S/C=N\C(/C=C1\[C:2](=[CH2:1])[S:3]1)=[CH2:4] (rearrangement): broken C4–H5; formed C1–H5, C2–S3; Ea = 55.5 ± 0.8 kcal/mol   energy change 0.2 ± 0.7 kcal/mol

C#CC(=S)/C=[C:1](/N=C\[SH:3])[CH3:2] → C#CC(=S)C=[C:1]=NC=[S:3].[CH4:2] (loss of methane): broken C1–C2, S3–H4; formed C2–H4; Ea = 71.1 ± 0.7 kcal/mol   energy change 28.4 ± 0.7 kcal/mol

* * *

C[N:1]1C(F)=C[CH2:4][CH2:3][O:2]1 → C/[N:1]=C(\F)C=[CH2:4].[O:2]=[CH2:3] (retro-[4+2] cycloaddition): broken N1–O2, C3–C4; Ea = 22.8 ± 0.6 kcal/mol   energy change -13.0 ± 0.6 kcal/mol

CN1C(F)=[CH:3]C[CH2:2][O:1]1 → C/[N+](=C(\F)[CH:3]1C[CH2:2]1)[O-:1] ([1,4] shift of a group): broken O1–C2; formed C2–C3; Ea = 52.1 ± 2.1 kcal/mol   energy change 15.1 ± 0.6 kcal/mol